Lowest calculated barriers found (gas phase, electronic energies; products apart; closed-shell steps only; from a machine-learned potential, ±3 kJ/mol)

reactant: C/N=C1\C=CCCN1O
product: C/N=C1\CC2CCN1O2
reaction energy: 17 kJ/mol
barrier: 314 kJ/mol

reactant: C/N=C1\C=CCCN1O
product: C=NC1=CCCCN1O
reaction energy: 44 kJ/mol
barrier: 372 kJ/mol

reactant: C/N=C1\C=CCCN1O
product: CC/C=C\C(N=O)=N/C
reaction energy: 130 kJ/mol
barrier: 499 kJ/mol


reactant: C=CC(=S)/C(Br)=C(/C)O
product: C=C/C(S)=C(\Br)C(C)=O
reaction energy: 3 kJ/mol
barrier: 30 kJ/mol

reactant: C=CC(=S)/C(Br)=C(/C)O
product: C=C(O)[C@]1(Br)C(=S)[C@@H]1C
reaction energy: 123 kJ/mol
barrier: 307 kJ/mol


reactant: CCCC(F)([SiH3])CN
product: CCCC(CN)[SiH2]F
reaction energy: -217 kJ/mol
barrier: 162 kJ/mol

reactant: CCCC(F)([SiH3])CN
product: CCCC(=[SiH2])CN.F
reaction energy: 130 kJ/mol
barrier: 281 kJ/mol

reactant: CCCC(F)([SiH3])CN
product: C=N.CCCC(F)[SiH3]
reaction energy: 109 kJ/mol
barrier: 444 kJ/mol


reactant: NCN=C=C1CCO1
product: C=N.N#CC1CCO1
reaction energy: -34 kJ/mol
barrier: 113 kJ/mol


reactant: O=C1O[C@H]2C[C@@](C#CF)(O1)O2
product: O=C=O.O=CCC(=O)C#CF
reaction energy: -98 kJ/mol
barrier: 116 kJ/mol

reactant: O=C1O[C@H]2C[C@@](C#CF)(O1)O2
product: O=C1OC2=C=C(F)CC(O1)O2
reaction energy: -11 kJ/mol
barrier: 303 kJ/mol


reactant: ClCc1ccc(CCl)[nH]1
product: C=C1C=CC(CCl)=N1.Cl
reaction energy: 112 kJ/mol
barrier: 143 kJ/mol

reactant: ClCc1ccc(CCl)[nH]1
product: C=C1NC(CCl)=CC1Cl
reaction energy: 81 kJ/mol
barrier: 184 kJ/mol

reactant: ClCc1ccc(CCl)[nH]1
product: ClCC1=NC(CCl)C=C1
reaction energy: 60 kJ/mol
barrier: 208 kJ/mol

reactant: ClCc1ccc(CCl)[nH]1
product: Cl/C=C1/C=CC(CCl)N1
reaction energy: 76 kJ/mol
barrier: 379 kJ/mol